Computed reactions, easiest found (gas phase, electronic energies; relative to separate molecules; products apart, ions in contact; closed-shell steps only)

product, barrier, reaction energy (kcal/mol)

**C=C1CN=C1C.S=C1CNN1S**
CC1=NCC1CSN1NCC1=S	33.1 ± 0.9	-27.9 ± 0.8  (addition)
CC1=NCC1CSC1=CNN1S	36.0 ± 0.9	-9.0 ± 0.8  (addition)
CC1=NCC1(C)N1CC(=S)N1S	43.7 ± 2.2	-27.2 ± 0.8  (addition)
CC1=C(C)[N-]C1.S=C1CN=[N+]1S	44.9 ± 2.2	34.9 ± 2.2  (hydrogen transfer between molecules)

**CCCCC(C)(N)OCCN**
CCCCC(C)=N.NCCO	47.8 ± 0.8	11.3 ± 0.8
C=C(N)CCCC.NCCO	53.1 ± 0.8	15.2 ± 0.8

**CC(=O)C1(C)CC(C)(C)O1**
C=C(C)C.CC(=O)C(C)=O	56.8 ± 0.4	10.9 ± 0.4  (retro-[2+2] cycloaddition)
C=C(CC(C)(C)O)C(C)=O	62.7 ± 0.4	-4.6 ± 0.4
C=C(O)C1(C)CC(C)(C)O1	70.3 ± 0.4	9.8 ± 0.4  ([1,3] hydrogen shift)
CC(=O)C(C)(O)C=C(C)C	98.4 ± 0.4	-3.0 ± 0.4
CC(=O)/C(C)=C/C(C)(C)O	98.4 ± 0.4	-2.8 ± 0.4